Isomers by computed energy, kJ/mol (gas phase, electronic energies; best shapes found; from a machine-learned potential, ±3 kJ/mol)

isomer,energy
CC(=O)C(C)(N)C(C)C,0
CCCC(C)(O)C(C)=N,20
C[C@H]1C[C@@](C)(O)[C@@]1(C)N,45

---

isomer,energy
BO/C(C)=C\C[N+](=O)[O-],0
[BH3-]/[O+]=C(C)\C=C\[N+](=O)[O-],176
[BH3-]/[O+]=C(/C)C=C=[N+]([O-])O,320

---

isomer,energy
CC/N=C(\C)CF,0
CCN/C(C)=C/F,17
CCN1[C@@H](C)[C@H]1F,54

---

isomer,energy
CC(=O)C1CC(=O)NC1=O,0
C/C(O)=C1/CC(=O)NC1=O,21
CC(=O)C1=C(O)NC(=O)C1,33
C=C(O)C1CC(=O)NC1=O,52
CC(=O)C1CC(O)=NC1=O,62
CC(=O)CCC(=O)N=C=O,72
CC(=O)C1CC(=O)N=C1O,76
CC(=O)C(C)C(=O)N=C=O,86
CC(=O)C(=C=O)CC(N)=O,99
CC(=O)C1C=C(O)NC1=O,106